C=CCCOCOC with 7 partners: lowest computed barriers found (gas phase, no zero-point energy; reactants and products apart; closed-shell steps only; from a machine-learned potential)

| partner | products | barrier (kcal/mol) | reaction energy (kcal/mol) |
|---|---|---|---|
| methyl azide | COCOCCC1CN=NN1C | 15.6 ± 0.8 | -31.2 ± 0.9 |
| furan | COCOCC[C@H]1C[C@@H]2C=C[C@H]1O2 | 29.7 ± 0.5 | -13.6 ± 0.5 |
| hydrogen chloride | C=CCCO.COCCl | 31.2 ± 0.7 | -1.7 ± 0.6 |
| 1,3-butadiene | C=CC(C)C/C=C/COCOC | 37.8 ± 0.5 | -22.7 ± 0.5 |
| hydrazine | COCOCCC(C)NN | 51.9 ± 0.7 | -24.5 ± 0.7 |
| silane | COCOCCC(C)[SiH3] | 53.8 ± 0.6 | -30.7 ± 0.6 |
| methanol | COCCCCOCOC | 58.5 ± 0.4 | -19.2 ± 0.4 |